Isomers, calculated energies in kcal/mol (electronic energies, gas phase; best shapes found)

FC1=NCSCC1 < CC1SCN=C1F < C=C1NCSC1F < F[C@]12C[C@H]1SCN2 < C=N[C@@]1(F)C[C@H]1S
0.0, 0.5 ± 0.5, 14.6 ± 0.5, 23.7 ± 0.5, 35.9 ± 0.5

C/N=C(\Cl)[C@H](C)[C@@H]1C=NNC1 < C/N=C(\Cl)[C@@]1(C)[C@H]2CNN[C@H]21 < CN/C(Cl)=C(\C)C1C=CNN1
0.0, 20.4 ± 0.8, 23.0 ± 0.8

C[C@]1(C=N)BNS[C@H]1N < BNSC(N)C(C)=C=N < BNS[C@H](N)[C@]1(C)C=N1
0.0, 27.5 ± 0.6, 42.4 ± 0.6

CN1CC(=O)O1 < C/[N+]([O-])=C/C=O < CN1C=C(O)O1
0.0, 9.8 ± 0.4, 32.8 ± 0.4

C=CC(N)=S < N=C1CCS1 < C=CC(=N)S < CC1SC1=N < NC1=CCS1 < C=C=C(N)S
0.0, 5.3 ± 0.4, 10.8 ± 0.4, 14.8 ± 0.4, 15.6 ± 0.4, 31.4 ± 0.3

NC1=CC(=O)NC1=O < NC1=CC(O)=NC1=O < NC1=CC(=O)N=C1O < N=C1C=C([O-])[NH+]=C1O < [NH2+]=C1CC([O-])=NC1=O < NC1=C=C(O)NC1=O
0.0, 18.7 ± 0.6, 22.4 ± 0.6, 32.8 ± 0.6, 34.1 ± 0.6, 59.6 ± 0.6